Calculated reactions (gas phase, no zero-point energy; relative to separate molecules; machine-learned potential, ±3 kJ/mol)

**C=P.COC(=O)/C=C/C(C)C**

| product | barrier (kJ/mol) |
|---|---|
| COC1=CC(C(C)C)CPO1 | 78 |
| COC1=CC(C(C)C)PCO1 | 100 |
| CCPOC(=O)/C=C/C(C)C | 273 |


**COC(=O)/C=C/C1CO1.F**

| product | barrier (kJ/mol) |
|---|---|
| CO/C(O)=C/[C@@H](F)[C@H]1CO1 | 117 |
| CO[C@@](O)(F)/C=C/[C@H]1CO1 | 135 |
| CO[C@@](O)(F)/C=C/[C@@H]1CO1 | 140 |
| CO.O=C(F)/C=C/C1CO1 | 164 |
| COC(=O)C[C@@H](F)[C@H]1CO1 | 199 |
| COC(=O)[C@@H](F)C[C@H]1CO1 | 231 |
| COC(=O)[C@@H](F)C[C@@H]1CO1 | 233 |


**C#[N+][O-].COC(=O)/C=C/C1CO1**

| product | barrier (kJ/mol) |
|---|---|
| COC(=O)[C@@H]1C=NO[C@H]1[C@@H]1CO1 | 46 |


**C=CC(=O)OC.C=P(C)(C)C**

| product | barrier (kJ/mol) |
|---|---|
| COC1=CCCP(C)(C)(C)O1 | 19 |
| COC(=O)C1CP(C)(C)(C)C1 | 110 |
| C=P(C)(C)CC/C=C(\O)OC | 262 |
| C=P(C)(C)O/C(=C\CC)OC | 277 |


**BO.C/C=C/C(=O)OC**

| product | barrier (kJ/mol) |
|---|---|
| CCC(BO)C(=O)OC | 59 |
| COC(=O)CC(C)BO | 86 |
| BOC(O)(/C=C/C)OC | 159 |
| C/C=C(\BO)C(=O)OC.[H][H] | 174 |
| BOC(C)CC(=O)OC | 211 |
| CO/C(O)=C/C(C)BO | 218 |
| BOC(CC)C(=O)OC | 248 |


**CN.COC(=O)/C=C/CCO**

| product | barrier (kJ/mol) |
|---|---|
| CNC(CCO)CC(=O)OC | 163 |